Lowest calculated barriers found (gas phase, electronic energies; relative to separate molecules; machine-learned potential, ±0.8 kcal/mol)

reaction, barrier, reaction energy (kcal/mol)
COC(=O)/C=C/C1CCC1.Cl>>COC(=O)CC(Cl)C1CCC1  36.1  -18.1
COC(=O)/C=C/C1CCC1.Cl>>COC(=O)C(Cl)CC1CCC1  46.9  -13.4